Computed reactions, easiest found (gas phase, no zero-point energy; products apart, ions in contact; closed-shell steps only)

reaction, reaction energy, barrier (eV)
C=CC/C=C(\C)C(C)ONS -> C=CC/C=C(\C)C(C)O.N=S | -0.02 ± 0.09 | 1.71 ± 0.03
C=CC/C=C(\C)C(C)ONS -> C=C([C@H](C)ONS)[C@H]1C[C@H]1C | 0.27 ± 0.03 | 1.89 ± 0.03
C=CC/C=C(\C)C(C)ONS -> C=CC/C=C(\C)C(C)[O-].N=[SH+] | 1.87 ± 0.09 | 1.92 ± 0.09
CC(NN)ON(C)CO -> C/C=N/N.C[NH+]([O-])CO | 1.09 ± 0.03 | 1.61 ± 0.03
CC(NN)ON(C)CO -> C/C=N\N.CN(O)CO | 0.55 ± 0.03 | 2.14 ± 0.03
CC(NN)ON(C)CO -> C=O.CNOC(C)NN | 0.94 ± 0.03 | 3.53 ± 0.03
CSC(C)(C=N)ON -> CS[C@]1(C)ON[C@@H]1N | 0.13 ± 0.02 | 2.19 ± 0.02
CSC(C)(C=N)ON -> CS[C@]1(C)ON[C@H]1N | 0.14 ± 0.02 | 2.30 ± 0.09
CSC(C)(C=N)ON -> C#N.C[SH+][C-](C)ON | 3.19 ± 0.02 | 3.23 ± 0.02
CSC(C)(C=N)ON -> C#N.C[C]SC.NO | 3.10 ± 0.02 | 3.26 ± 0.02
CCN1C(=C=CN)OC1Cl -> CCN=C=C=CN.O=CCl | 0.09 ± 0.03 | 0.94 ± 0.03
CCN1C(=C=CN)OC1Cl -> CC/N=C/Cl.NC=C=C=O | -0.29 ± 0.03 | 2.06 ± 0.03